Computed reactions and their energies (gas phase, electronic energies; relative to separate molecules; products apart, ions in contact; closed-shell steps only)

# C/C=C(\O)C[SiH3]

| product | reaction energy (kcal/mol) |
|---|---|
| C=C=CC.O[SiH3] | +9.6 ± 0.4 |
| C=C(O)C(C)[SiH3] | +1.9 ± 0.4 |
| CCC(=O)C[SiH3] | -12.0 ± 0.4 |
| CC=C=C[SiH3].O | +26.4 ± 0.4 |
| C=CC(=C)O.[SiH4] | +29.9 ± 0.4 |
| C/C=C(/C)O[SiH3] | -21.1 ± 0.4 |
| CC=C=O.C[SiH3] | +16.8 ± 0.4 |

* * *

# CC1=CN(S)CC1

| product | reaction energy (kcal/mol) |
|---|---|
| CC1=CCN=C1.S | -1.3 ± 0.5 |
| CC1(S)C=NCC1 | -15.6 ± 0.5 |

* * *

# CC(=O)[OH+]CCCC=N

| product | reaction energy (kcal/mol) |
|---|---|
| CC(=[OH+])OCCCC=N | -20.9 ± 0.6 |

* * *

# NC1=C(Br)CCO1

| product | reaction energy (kcal/mol) |
|---|---|
| NC(=O)C1(Br)CC1 | -10.2 ± 0.5 |
| N=C=C(Br)CCO | +24.1 ± 0.5 |
| N=C1OCC=C1Br.[H][H] | +25.2 ± 0.5 |

* * *

# F/C([BH2-][N+]1=CC(P)=CC1)=N/SP

| product | reaction energy (kcal/mol) |
|---|---|
| FC1=NSP[N+]2([BH2-]1)C=C(P)CC2 | -11.3 ± 0.9 |

* * *

# O=COC#CF

| product | reaction energy (kcal/mol) |
|---|---|
| Fc1[c-][o+]co1 | +9.1 ± 0.4 |
| OC#CF.[C-]#[O+] | +4.8 ± 0.4 |

* * *

# C=C([O-])C(=O)OC

| product | reaction energy (kcal/mol) |
|---|---|
| CC1([O-])COC1=O | +5.8 ± 0.3 |
| C=C=O.CO[C-]=O | +41.4 ± 0.3 |
| COCC([O-])=C=O | +41.1 ± 0.3 |
| CO/C([O-])=C\C=O | -16.4 ± 0.3 |

* * *

# CC(C)=CCF.CCC([SiH3])=S

| product | reaction energy (kcal/mol) |
|---|---|
| CCC([SiH3])SC(C)(C)/C=C/F | -20.3 ± 0.8 |
| C/C=C(/[SiH3])SC(C)(C)CCF | -23.0 ± 0.8 |
| CCC(=S)[SiH2]C(CF)C(C)C | -28.9 ± 0.8 |
| CC[C@@]([SiH3])(S)[C@@H](F)C=C(C)C | -24.7 ± 0.8 |

* * *

# CC1=CC(C)N(O)CC1

| product | reaction energy (kcal/mol) |
|---|---|
| CC1=CC(C)=NCC1.O | -28.1 ± 0.6 |
| CC1=CC(C)N=CC1.O | -23.9 ± 0.6 |
| C/C=C/C(C)C/C=N/O | +7.7 ± 0.6 |
| C.CC1=CCN(O)C=C1 | +19.5 ± 0.6 |
| CC/C=C(/C)CCN=O | +23.7 ± 0.6 |
| CC/C(C)=C\C(C)N=O | +20.9 ± 0.6 |

* * *

# O=C1NC/C1=N/CO

| product | reaction energy (kcal/mol) |
|---|---|
| OC12NCC1=NCO2 | +27.0 ± 0.6 |
| C=O.N=C1CNC1=O | +19.8 ± 0.6 |
| O/C=N/C1=C(O)NC1 | +19.5 ± 0.6 |
| C=C=NCO.N=C=O | +15.8 ± 0.6 |
| OC/N=C1/CN=C1O | +17.9 ± 0.6 |
| NCC1=NCOC1=O | -21.9 ± 0.6 |
| O=CN1C/C1=N/CO | +25.8 ± 0.6 |
| O=C=NC/C=N/CO | -6.4 ± 0.6 |

* * *

# CCC/C(CO)=N/CC

| product | reaction energy (kcal/mol) |
|---|---|
| CCCC1(NCC)CO1 | +9.3 ± 0.6 |
| C=C(CCC)/N=C/C.O | +4.3 ± 0.6 |
| C.C=N/C(=C/O)CCC | +17.5 ± 0.6 |
| C.C=N/C(=C\O)CCC | +11.1 ± 0.6 |
| CCC/C(=C\O)NCC | +2.2 ± 0.6 |

* * *

# CCO[C@@H](O)[C@H](CC)CN

| product | reaction energy (kcal/mol) |
|---|---|
| CCC(C=O)CN.CCO | +13.6 ± 0.7 |
| CCCCN.CCOC=O | +1.2 ± 0.7 |